[R]C=O with formonitrile oxide ([3+2] cycloaddition): calculated barriers against R (gas phase, no zero-point energy; relative to separate molecules; lowest routes found)

R = tert-butyl: C#[N+][O-].CC(C)(C)C=O → CC(C)(C)C1OC=NO1

| R | barrier (kJ/mol) | reaction energy (kJ/mol) |
|---|---|---|
| trimethylsilyl | 40 ± 3 | -166 ± 3 |
| formyl | 47 ± 2 | -148 ± 2 |
| cyano | 49 ± 2 | -148 ± 2 |
| 2-oxopropyl | 54 ± 3 | -155 ± 3 |
| benzyl | 54 ± 4 | -156 ± 4 |
| H | 54 ± 2 | -160 ± 1 |
| chloromethyl | 55 ± 2 | -156 ± 2 |
| tert-butyl | 58 ± 3 | -155 ± 3 |
| carboxymethyl | 59 ± 3 | -156 ± 3 |
| hydroxymethyl | 60 ± 2 | -149 ± 2 |
| propargyl | 60 ± 2 | -155 ± 2 |
| 4-(trifluoromethyl)phenyl | 61 ± 4 | -135 ± 4 |
| allyl | 61 ± 2 | -155 ± 2 |
| 4-chlorophenyl | 62 ± 4 | -132 ± 4 |
| 4-fluorophenyl | 64 ± 4 | -131 ± 4 |
| chloro | 74 ± 2 | -131 ± 2 |
| fluoro | 76 ± 2 | -134 ± 2 |
| methylthio | 83 ± 2 | -106 ± 2 |
| acetamido | 94 ± 3 | -113 ± 3 |